Calculated reaction energies (electronic energies, gas phase; relative to separate molecules; from a machine-learned potential, ±2 kJ/mol)

Reactions of C/C=C1\C=NC1F
→ CC=C=C/N=C/F: ΔE = 17 kJ/mol  (ring opening)
→ [C-]#[N+]C(F)/C=C/C: ΔE = -17 kJ/mol
→ CC(F)C1=CN=C1: ΔE = 149 kJ/mol  ([1,5] shift of a group)
→ C=CC1=CNC1F: ΔE = 22 kJ/mol  ([1,5] hydrogen shift)

* * *

Reactions of C=CNCCF.CC#CC(N)O
→ C=C=C(CCNCCF)C(N)O: ΔE = -81 kJ/mol  (addition)
→ CC(=C=C(N)O)C(C)NCCF: ΔE = -96 kJ/mol  (addition)
→ CC#C[C@H](O)N[C@@H](C)NCCF: ΔE = -67 kJ/mol  (addition)